Easiest reactions found, calculated (electronic energies, gas phase; products apart; closed-shell steps only; from a machine-learned potential)

reaction, reaction energy, barrier (kcal/mol)
N#C/C(F)=C1\CN1 >> CN=C=C(F)C#N  -7.1 ± 0.5  53.3 ± 0.5
N#C/C(F)=C1\CN1 >> N=C1CN=C=C1F  34.8 ± 2.1  58.2 ± 2.1
N#C/C(F)=C1\CN1 >> N#C[C@]1(F)[C@@H]2CN21  4.4 ± 0.5  66.4 ± 0.5
N#C/C(F)=C1\CN1 >> N=C=C(F)C1=CN1  56.0 ± 0.5  85.3 ± 0.5
C/C(N)=C(\F)CS[SiH3] >> C=C(F)C(C)=N.[SiH3]S  14.3 ± 0.6  28.8 ± 0.6
C/C(N)=C(\F)CS[SiH3] >> C[C@H](N)[C@@]1(F)CS[SiH2]1  -6.8 ± 0.6  52.0 ± 0.6
C/C(N)=C(\F)CS[SiH3] >> CC(N)=C=CS[SiH3].F  25.1 ± 0.6  72.3 ± 0.6
C=C(C[SiH3])CS/C=N/C >> C=C(C[SiH3])CN(C)C=S  -6.9 ± 0.6  34.1 ± 0.6
C=C(C[SiH3])CS/C=N/C >> C=C1CSC(N(C)[SiH3])C1  -19.5 ± 0.6  37.8 ± 0.6
C=C(C[SiH3])CS/C=N/C >> C=C(C)C[SiH3].CN=C=S  1.3 ± 0.6  45.3 ± 0.6
C=C(C[SiH3])CS/C=N/C >> CNC1C=C(C[SiH3])CS1  -13.0 ± 0.6  75.9 ± 0.6
C[C@]1(F)CNC[C@](O)(CO)C1 >> CC1=CC(O)(CO)CNC1.F  18.5 ± 0.8  61.0 ± 0.8
C[C@]1(F)CNC[C@](O)(CO)C1 >> CC1(F)CNC/C(=C/O)C1.O  15.0 ± 0.8  79.1 ± 0.8
C[C@]1(F)CNC[C@](O)(CO)C1 >> CC1(F)CNC=C(CO)C1.O  13.2 ± 0.8  81.2 ± 0.8
C[C@]1(F)CNC[C@](O)(CO)C1 >> CC1(F)CNCC(=O)C1.CO  19.1 ± 0.8  89.2 ± 0.8
C[C@]1(F)CNC[C@](O)(CO)C1 >> CC(C)(F)CC(O)(C=N)CO  11.0 ± 0.8  96.1 ± 2.1
C[C@]1(F)CNC[C@](O)(CO)C1 >> C=NC[C@](O)(CO)C[C@@H](C)F  20.9 ± 0.8  118.6 ± 0.8
C[C@]1(F)CNC[C@](O)(CO)C1 >> C=C(F)CNCC(C)(O)CO  24.8 ± 0.8  120.5 ± 0.8
C=C(O)OCCl >> C=C=O.OCCl  11.3 ± 0.4  47.8 ± 0.4
C=C(O)OCCl >> CC(=O)OCCl  -25.9 ± 0.4  49.9 ± 0.4
C=C(O)OCCl >> O=C(O)CCCl  -35.6 ± 0.4  68.8 ± 2.0
C#CC1(C#CC)NCO1 >> C#CC(=N)C#CC.C=O  -3.2 ± 0.6  36.4 ± 0.6
C#CC1(C#CC)NCO1 >> C#CC(=O)C#CC.C=N  -3.8 ± 0.6  41.5 ± 0.6
C#CC1(C#CC)NCO1 >> C=C=C1C(=C)C12NCO2  10.7 ± 0.6  49.3 ± 0.6
C#CC1(C#CC)NCO1 >> C=C=C(C#CC)NC=O  -42.9 ± 0.7  52.7 ± 0.7
C#CC1(C#CC)NCO1 >> C#CC(=C=CC)NC=O  -40.3 ± 0.6  55.5 ± 0.6
CNC(O)C(=C=S)C=O >> CN.O=CC(=C=S)C=O  14.2 ± 0.6  37.7 ± 0.6
CO[C@](C)(O)[C@H](C)CN >> CC(=O)C(C)CN.CO  13.5 ± 0.6  48.0 ± 0.6
CO[C@](C)(O)[C@H](C)CN >> C=C(OC)C(C)CN.O  20.1 ± 0.6  65.0 ± 0.6
CO[C@](C)(O)[C@H](C)CN >> C.COC(=O)C(C)CN  -2.8 ± 0.6  82.1 ± 0.6
CO[C@](C)(O)[C@H](C)CN >> C=N.CCC(C)(O)OC  25.5 ± 0.6  110.5 ± 0.6